Isomers by computed energy, kcal/mol (electronic energies, gas phase; best shapes found; machine-learned potential, ±0.6 kcal/mol)

CCC1(CBr)N=CCN1 < CC/C(CBr)=N\CC=N ≈ CC/C(CBr)=N/CC=N < CC/C(=C/Br)NCC=N < C/C=C(CBr)/N=C\CN < C=NC(CC)(CBr)N=C
0, 15, 15, 18, 19, 24

O=NOC(Cl)CCCl < O=[N+]([O-])C(Cl)CCCl < ON1O[C@H](Cl)C[C@@H]1Cl ≈ ON1O[C@H](Cl)C[C@H]1Cl < [O-]/[N+](O)=C(\Cl)CCCl
0, 3, 8, 8, 16

FCC(Br)CCl ≈ FCC(Cl)CBr < FCCC(Cl)Br < FCC[CH-][Br+]Cl
0, 0, 2, 61

C=C1CC(C)[N+]([O-])=C1N < C=C(/C=C/C)/C(N)=N\O < CC1CC(=C(N)N=O)C1 < C[C@H]1C[C@H]2[C@@H]1[C@]2(N)N=O
0, 17, 34, 46